[1,3] shift of a group: 6 computed examples (gas phase, no zero-point energy; closed-shell steps only; machine-learned potential)

barrier in kcal/mol
C=NO/C(=C/C)C(C)=S>>C=NC(C)C(=O)C(C)=S  31.2 ± 2.1
C#COC(C)=O>>CC(=O)C=C=O  38.7 ± 0.2
CC1SC1=C=CS>>C/C=C1/S/C1=C/S  38.8 ± 2.1
O=C1C2CCN1PCS2>>C1CC2SCPOC2=N1  43.4 ± 0.7
C=C1CC1Br>>BrCC1=CC1  58.2 ± 2.0
CC1=CCCOC1F>>CC1=COCCC1F  58.7 ± 0.6